Computed barriers and reaction energies (gas phase, electronic energies; products apart; closed-shell steps only)

CC/C=C(/[CH:2]1C[CH2:1]1)[SH:3]>>CC/C=C1/[CH:2](C[CH3:1])[S:3]1
broken C1–C2, S3–H4; formed C1–H4, C2–S3
Ea = 52.7 ± 0.6 kcal/mol; ΔE -3.5 ± 0.6 kcal/mol

CC/[CH:1]=C(/C1CC1)[SH:2]>>CC[CH2:1]C(C1CC1)=[S:2]
broken S2–H3; formed C1–H3
Ea = 53.2 ± 0.6 kcal/mol; ΔE -5.2 ± 0.6 kcal/mol

CC/[CH:3]=C(\S)[CH:2]1C[CH2:1]1>>CC[CH:3]1C(S)=[CH:2]C[CH2:1]1
broken C1–C2; formed C1–C3
Ea = 54.6 ± 2.1 kcal/mol; ΔE -22.9 ± 0.6 kcal/mol

CC/[CH:4]=C(\S)[CH:3]1[CH2:1][CH2:2]1>>CC[CH2:4]/C(S)=[CH:3]\[CH:2]=[CH2:1]
broken C1–C3, C2–H5; formed C4–H5
Ea = 60.5 ± 2.1 kcal/mol; ΔE -8.3 ± 0.6 kcal/mol

C(=C(\C1CC1)[SH:1])/[CH2:2][CH3:3]>>C(C(C1CC1)=[S:1])=[CH2:2].[CH4:3]
broken S1–H4, C2–C3; formed C3–H4
Ea = 66.0 ± 0.6 kcal/mol; ΔE 14.3 ± 0.6 kcal/mol

CC/C=[C:2](/[CH:1]1CC1)[SH:3]>>C1C[CH2:1]1.CCC=[C:2]=[S:3]
broken C1–C2, S3–H4; formed C1–H4
Ea = 80.4 ± 0.6 kcal/mol; ΔE 27.5 ± 0.6 kcal/mol

* * *

C=C(C(C)C)[CH:3]1[CH2:1][CH2:2]1>>C=C(C(C)C)[CH2:3][CH:2]=[CH2:1]
broken C1–C3, C2–H4; formed C3–H4
Ea = 62.9 ± 2.0 kcal/mol; ΔE -5.4 ± 0.3 kcal/mol

C=C(C(C)C)[CH:3]1[CH2:1][CH2:2]1>>C=C(C(C)C)/[CH:3]=[CH:1]/[CH3:2]
broken C1–H4, C2–C3; formed C2–H4
Ea = 63.7 ± 0.3 kcal/mol; ΔE -10.8 ± 0.3 kcal/mol

CC([C:1](C1CC1)=[CH2:2])[CH3:3]>>C[C@@H]1[C@:1](C2CC2)([CH3:2])[CH2:3]1
broken C3–H4; formed C1–C3, C2–H4
Ea = 81.8 ± 2.0 kcal/mol; ΔE 6.0 ± 0.3 kcal/mol

C[CH:3](C)[C:1](C1CC1)=[CH2:2]>>C1CC1[C:1]#[CH:2].C[CH2:3]C
broken C1–C3, C2–H4; formed C3–H4
Ea = 113.1 ± 2.0 kcal/mol; ΔE 36.3 ± 0.3 kcal/mol

* * *

C(=C/[CH2:3]c1ccccc1)/[CH:2]1C[CH2:1]1>>C(/C=[CH:3]/c1ccccc1)=[CH:2]\C[CH3:1]
broken C1–C2, C3–H4; formed C1–H4
Ea = 60.0 ± 0.5 kcal/mol; ΔE -14.4 ± 0.5 kcal/mol

C(/[CH:1]1CC1)=[CH:2]/C[c:3]1cccc[cH:4]1>>C1=C[C@@H:3]2C[C@@H:2](C=[C:1]3CC3)[C@H:4]2C=C1
broken C1–H5; formed C2–C4, C3–H5
Ea = 90.7 ± 0.5 kcal/mol; ΔE 60.5 ± 0.5 kcal/mol

* * *

F[B-:3](F)([O+:1]1C[CH:2]1S)[F:4]>>F[B:3](F)[O:1]C[CH:2](S)[F:4]
broken O1–C2, B3–F4; formed C2–F4
Ea = 16.5 ± 0.6 kcal/mol; ΔE -10.9 ± 0.6 kcal/mol

F[B-:3](F)([O+:2]1C(S)[CH2:1]1)[F:4]>>F[B:3](F)[O:2]C(S)[CH2:1][F:4]
broken C1–O2, B3–F4; formed C1–F4
Ea = 38.6 ± 0.6 kcal/mol; ΔE -10.0 ± 0.6 kcal/mol

F[B-](F)(F)[O+:2]1[CH2:1][CH:3]1[SH:4]>>F[B-](F)(F)/[O+:2]=[CH:3]\[CH2:1][SH:4]
broken C1–O2, C3–S4; formed C1–S4
Ea = 43.3 ± 0.6 kcal/mol; ΔE -21.9 ± 0.6 kcal/mol

F[B-](F)(F)[O+:1]1C[CH:2]1[SH:3]>>F[B-](F)(F)[OH+:1]C[CH:2]=[S:3]
broken O1–C2, S3–H4; formed O1–H4
Ea = 44.0 ± 0.6 kcal/mol; ΔE -15.1 ± 0.6 kcal/mol